Addition: 6 computed examples (gas phase, electronic energies; relative to separate molecules; closed-shell steps only; machine-learned potential, ±0.03 eV)

barrier in eV
C=C1PCC1=S.CNC#CCO | CNC#CCOCC1PCC1=S | 1.57
CS/C(N)=N/O.NC/C(S)=C\Cl | CS[C@](N)(N=O)[C@H](Cl)[C@H](S)CN | 1.71
C#CCOC(=O)OC.NN | C#CCOC(O)(NN)OC | 1.76
COC(=O)OCF.Oc1ccccc1 | COC(O)(OCF)Oc1ccccc1 | 1.85
COC(=O)OCBr.CS | COC(O)(OCBr)SC | 1.91
C=P.CCOC(=O)OC | CCOC(=O)OCCP | 2.93